Partners for COC(=O)OCC(=O)O: lowest computed barriers found (gas phase, electronic energies; relative to separate molecules; products apart, ions in contact; machine-learned potential)

barrier and reaction energy in kcal/mol
nitrone → C=[N+](C)OC.O=C(O)COC(=O)[O-]   42.4 ± 0.9   34.0 ± 0.9
hydrogen fluoride → COC(O)(F)OCC(=O)O   32.9 ± 0.7   6.4 ± 0.7
1-methoxybutadiene → CO/C=C/CCOC(=O)COC(=O)OC   42.8 ± 0.6   -13.2 ± 0.6
ozone → COC(=O)OC(OOO)C(=O)O   27.2 ± 2.1   -43.1 ± 0.5
boron trifluoride → COC(F)(OCC(=O)O)OB(F)F   24.9 ± 0.9   14.4 ± 0.9
dimethylborane → COB(C)C.O=COCC(=O)O   19.5 ± 0.8   -32.2 ± 0.8
hydrogen chloride → COC(=O)OCC(O)(O)Cl   27.2 ± 0.7   3.8 ± 0.7
hydrogen sulfide → COC(O)(S)OCC(=O)O   39.5 ± 0.7   14.1 ± 0.7
methylamine → CNC(O)(O)COC(=O)OC   31.5 ± 0.8   -3.5 ± 0.8
imidazole → COC(=O)OCC(=O)OC1CN=CN1   33.7 ± 1.0   2.2 ± 1.0